Calculated reaction path (gas phase, electronic energies; ±0.6 kcal/mol)

C[BH2-][OH+]/C=C/C(C)=O → CBO/C=C/C(C)=O.[H][H] (loss of hydrogen)

19
reactant, positions in Å
C 0.841 0.801 -0.767
C 0.435 0.039 0.245
O -0.730 0.228 0.940
C 2.140 0.510 -1.426
C 2.452 1.330 -2.648
O 2.894 -0.342 -1.006
H 0.234 1.619 -1.135
H 0.996 -0.804 0.617
H -1.229 0.961 0.562
H 2.429 2.392 -2.401
H 1.690 1.158 -3.409
H 3.428 1.058 -3.035
C -2.279 -1.203 2.607
B -1.887 -1.205 1.079
H -1.429 -1.376 3.269
H -2.983 -2.023 2.777
H -2.783 -0.290 2.930
H -1.150 -2.061 0.678
H -2.697 -0.809 0.282

19
transition state, 20.2 kcal/mol above the reactant
C 0.885 0.810 -0.685
C 0.492 0.028 0.322
O -0.657 0.241 1.026
C 2.164 0.528 -1.378
C 2.437 1.340 -2.616
O 2.941 -0.319 -0.982
H 0.272 1.640 -1.012
H 1.082 -0.819 0.652
H -1.687 0.185 0.379
H 2.385 2.404 -2.387
H 1.670 1.131 -3.364
H 3.414 1.090 -3.014
C -2.307 -1.166 2.550
B -1.661 -1.038 1.127
H -1.568 -1.552 3.255
H -3.138 -1.873 2.539
H -2.676 -0.219 2.940
H -1.182 -1.964 0.549
H -2.494 -0.463 0.263

19
product, -24.0 kcal/mol relative to the reactant
C 0.949 0.649 -0.686
C 0.554 -0.322 0.138
O -0.538 -0.180 0.933
C 2.145 0.447 -1.534
C 2.531 1.605 -2.415
O 2.781 -0.589 -1.523
H 0.403 1.580 -0.737
H 1.085 -1.264 0.205
H -2.901 -0.031 -0.449
H 2.730 2.486 -1.801
H 1.704 1.857 -3.080
H 3.411 1.351 -2.995
C -2.197 -0.990 2.643
B -0.926 -1.187 1.773
H -1.977 -1.189 3.694
H -2.947 -1.733 2.355
H -2.639 -0.000 2.549
H -0.264 -2.183 1.789
H -3.536 -0.322 -0.699

Bond lengths, start to saddle to product (Å; atoms in order): O3–H9 0.96, 1.22, 2.74; B14–H19 1.20, 1.33, 3.70; H9–H19 2.32, 1.04, 0.74


CC#[O+].N#CCCC(N)=O → CC(=O)[N+]#CCCC(N)=O (addition)

19
reactant, positions in Å
C 1.535 1.227 0.003
C 1.459 -0.130 0.675
O 0.411 -0.767 0.718
N 2.606 -0.595 1.189
C 0.223 2.004 0.108
C -0.890 1.327 -0.551
N -1.774 0.799 -1.076
H 1.790 1.061 -1.045
H 2.333 1.828 0.437
H 2.615 -1.508 1.610
H 3.452 -0.059 1.171
H -0.053 2.157 1.150
H 0.335 2.984 -0.352
C -1.879 -2.012 -0.816
C -3.037 -1.236 -0.489
O -4.006 -0.778 -0.179
H -1.674 -1.859 -1.874
H -1.043 -1.625 -0.213
H -2.112 -3.053 -0.590

19
transition state, 2.0 kcal/mol above the reactant
C 1.541 1.283 0.064
C 1.512 -0.077 0.736
O 0.468 -0.719 0.780
N 2.672 -0.523 1.231
C 0.168 1.952 0.141
C -0.900 1.109 -0.380
N -1.784 0.522 -0.834
H 1.835 1.139 -0.976
H 2.274 1.944 0.521
H 2.701 -1.435 1.653
H 3.510 0.026 1.203
H -0.096 2.185 1.173
H 0.153 2.882 -0.427
C -1.921 -2.040 -0.964
C -2.841 -0.953 -0.626
O -3.892 -0.687 -0.277
H -1.620 -1.916 -2.003
H -1.043 -1.949 -0.324
H -2.446 -2.979 -0.814

19
product, 1.5 kcal/mol relative to the reactant
C 1.562 1.350 0.098
C 1.568 -0.010 0.770
O 0.516 -0.641 0.845
N 2.737 -0.465 1.223
C 0.147 1.922 0.145
C -0.862 0.949 -0.257
N -1.763 0.355 -0.664
H 1.892 1.224 -0.933
H 2.243 2.049 0.579
H 2.777 -1.377 1.643
H 3.579 0.079 1.160
H -0.122 2.231 1.156
H 0.036 2.785 -0.512
C -1.998 -2.084 -1.029
C -2.744 -0.867 -0.643
O -3.841 -0.638 -0.325
H -1.653 -1.973 -2.057
H -1.126 -2.183 -0.381
H -2.657 -2.940 -0.941

Changing bonds at start, saddle and product (Å; atoms numbered as listed): N7–C15 2.47, 1.83, 1.57


C=CCC(N)NNS → C=CCC(N)[NH2+]N[S-] ([1,3] hydrogen shift)

19
reactant, positions in Å
C -0.742 -1.916 1.480
C -1.500 -1.396 0.515
C -1.286 -0.094 -0.197
C -0.194 0.815 0.351
N -0.264 2.184 -0.168
N 1.124 0.243 0.108
N 1.431 0.325 -1.279
S 2.420 -0.912 -1.871
H -1.005 -2.860 1.933
H 0.165 -1.436 1.817
H -2.376 -1.950 0.195
H -1.073 -0.283 -1.253
H -2.225 0.466 -0.173
H -0.287 0.878 1.437
H -0.484 2.161 -1.158
H -1.017 2.690 0.280
H 1.803 0.793 0.624
H 1.789 1.238 -1.530
H 3.567 -0.681 -1.200

19
transition state, 29.2 kcal/mol above the reactant
C -0.315 -1.994 1.377
C -1.061 -1.591 0.349
C -1.140 -0.205 -0.220
C -0.187 0.817 0.379
N -0.467 2.202 0.060
N 1.186 0.534 -0.084
N 1.301 0.744 -1.533
S 1.929 -0.883 -1.959
H -0.342 -3.023 1.703
H 0.353 -1.335 1.914
H -1.689 -2.321 -0.148
H -0.966 -0.245 -1.300
H -2.156 0.174 -0.084
H -0.164 0.722 1.466
H -0.602 2.290 -0.940
H -1.317 2.503 0.518
H 1.843 1.127 0.417
H 2.052 1.415 -1.661
H 1.592 -0.663 -0.342

19
product, 19.1 kcal/mol relative to the reactant
C -1.196 -2.056 1.592
C -0.708 -1.548 0.461
C -0.997 -0.152 -0.008
C 0.104 0.839 0.359
N -0.134 2.225 0.049
N 1.367 0.499 -0.366
N 1.166 0.600 -1.826
S 1.418 -1.042 -2.465
H -0.959 -3.062 1.904
H -1.862 -1.484 2.228
H -0.062 -2.140 -0.178
H -1.131 -0.130 -1.090
H -1.907 0.220 0.468
H 0.338 0.751 1.421
H -0.486 2.304 -0.897
H -0.813 2.617 0.684
H 2.091 1.144 -0.053
H 1.951 1.163 -2.139
H 1.666 -0.482 -0.231

Changing bonds at start, saddle and product (Å; atoms numbered as listed): S8–H19 1.35, 1.67, 2.32; N6–H19 2.92, 1.29, 1.03